Isomers, calculated energies in kcal/mol (gas phase, electronic energies; best shapes found; ±0.6 kcal/mol)

CN(N)/C(Br)=C/O  0.0
C[N+](=N)[C-](Br)CO  13.1
C=[N+](N)[C-](Br)CO  30.5

NOC1C=COCC1  0.0
NOC1=CCOCC1  2.5
NO[C@@H]1[C@@H]2COC[C@@H]21  18.1

NOC1=NC(N)CC1  0.0
CC/C(=N\C=N)ON  10.8
N=CCCC(=N)ON  12.4
C=C(/N=C(\C)N)ON  14.8
NOC1=CCC(N)N1  15.2
C/C=C(\N=C\N)ON  16.7
N/C=N\C1(ON)CC1  28.4

O=C1CCC(F)CN1  0.0
O=C1CCC(CF)N1  1.4
OC1=NC(CF)CC1  12.4
NC(=O)CC/C=C\F  14.9
CCC(=O)/N=C\CF  28.5
OC1=CCC(CF)N1  28.6
N=C(CF)CCC=O  29.9
NC(CF)CC=C=O  37.4

CCC(C#N)C(C)=O  0.0
CCC(=O)C(C)C#N  0.1
CCC(C)C(=O)C#N  7.3
C=C(C#N)C(O)CC  13.9
C/C=C/C(C)(O)C#N  14.4
CC[C@@H]1O[C@]1(C)C#N  23.9
C/C=C\OC(C)=C=N  52.5
C/C=C/OC(C)=C=N  53.0

BOc1oc(NC)cc1N  0.0
CN[C@@H]1C=C(N)[C@@]2(BO2)O1  10.2
BO/C(O)=C(\N)C=C=NC  21.6
[BH3-]OC1=[O+]C(NC)=CC1=N  25.0
BOC1=C([NH-])C/C(=[NH+]/C)O1  42.6
BOC1=C([NH-])C/C(=[NH+]\C)O1  44.2